Ring opening, calculated reaction energy and barrier (gas phase, electronic energies; machine-learned potential)

reaction energy, barrier in kJ/mol
CC1=C(CF)C(=S)C1O | C/C(=C\O)C(=C=S)CF | 5 ± 3 | 109 ± 3
CN1CC(C)(N=S)C1 | C=[N+](C)C/C(C)=N/[S-] | 65 ± 9 | 144 ± 9
OCN1NC1O | O/C=[NH+]/[N-]CO | 59 ± 2 | 165 ± 2
C=C=C1N/C1=C(/S)Cl | C=C=C=C([NH-])C(=[SH+])Cl | 17 ± 9 | 81 ± 9
CC1=C(C(F)=S)C2=COC2N1 | Cc1[nH]cc(C=O)c1C(F)=S | -253 ± 3 | 20 ± 3
CCC1=C(Cl)[C@@H](Cl)[C@H]1C | C/C=C(CC)\C(Cl)=C\Cl | -3 ± 3 | 150 ± 3
S=CCC1CN1 | [CH2-]/[NH+]=C/CC=S | 89 ± 2 | 202 ± 2
C1OC2(CN=N2)O1 | C=NN=C1OCO1 | -75 ± 2 | 146 ± 2
CC1CC2=C1NC2 | C=C1CN/C1=C/C | -190 ± 2 | 129 ± 2
CB(N)CC1=CCC1 | C=CC(=C)CB(C)N | -41 ± 2 | 157 ± 2
CC[C@@]1([C@@H](O)F)N[C@@H]1C | C[CH-]/[NH+]=C(/CC)C(O)F | 108 ± 3 | 194 ± 3